Computed barriers and reaction energies (electronic energies, gas phase; ±0.6 kcal/mol)

N=C1CO[C@H:1]2[O:2][C@@H:3]1[S:4]2>>N=C(CO[CH:1]=[O:2])[CH:3]=[S:4]
broken C1–S4, O2–C3
barrier 23.0 kcal/mol, ΔE -19.7 kcal/mol

N=C1CO[C@H:1]2[O:2][C@@H:3]1[S:4]2>>N=C(CO[CH:1]=[S:4])[CH:3]=[O:2]
broken C1–O2, C3–S4
barrier 30.3 kcal/mol, ΔE -8.2 kcal/mol